Computed reactions and barriers (electronic energies, gas phase; products apart; closed-shell steps only; machine-learned potential, ±0.6 kcal/mol)

COc1ccc([CH:2]2C(=O)N[CH2:1]2)cc1>>COc1ccc(/[CH:2]=C(\[O-])[NH+]=[CH2:1])cc1
broken C1–C2
barrier 44.4 kcal/mol, ΔE = +38.1 kcal/mol

COc1ccc(C2C[NH:2]C2=[O:1])cc1>>COc1ccc(C2C[N:2]=C2[OH:1])cc1
broken N2–H3; formed O1–H3
barrier 63.5 kcal/mol, ΔE = +15.6 kcal/mol

CC[C@@H:1]([F:2])[C@H:3](C)CO>>CC/[CH:1]=[C:3](/C)CO.[FH:2]
broken C1–F2, C3–H4; formed F2–H4
barrier 60.4 kcal/mol, ΔE = +16.2 kcal/mol

C[C@H](CO)[C@@H:2]([CH2:1]C)[F:3]>>CC(CO)/[CH:2]=[CH:1]/C.[FH:3]
broken C1–H4, C2–F3; formed F3–H4
barrier 65.7 kcal/mol, ΔE = +13.3 kcal/mol

CC[C@@H](F)[C@H:1](C)[CH2:2][OH:3]>>CCC(F)[C:1](C)=[CH2:2].[OH2:3]
broken C1–H4, C2–O3; formed O3–H4
barrier 73.2 kcal/mol, ΔE = +10.9 kcal/mol

CC[C@@H](F)[C@H:1](C)[CH2:2][OH:3]>>CCC(F)[CH2:1]C.[CH2:2]=[O:3]
broken C1–C2, O3–H4; formed C1–H4
barrier 94.1 kcal/mol, ΔE = +18.9 kcal/mol

CC[C@@H:1](F)[C@H:2](C)[CH2:3][OH:4]>>CC[C@@H:1](F)[CH2:3][C@H:2](C)[OH:4]
broken C1–C2, C3–O4; formed C1–C3, C2–O4
barrier 109.0 kcal/mol, ΔE = -3.8 kcal/mol

CC[C@@H:1](F)[C@H:2](C)[CH2:3]O>>CC[C@@H:1](F)[C@@H:3](O)[CH2:2]C
broken C1–C2, C3–H4; formed C1–C3, C2–H4
barrier 130.6 kcal/mol, ΔE = -2.6 kcal/mol

F[C:2]1([F:1])CC[BH:3][O:4]1>>F[C:2](CC[BH:3][F:1])=[O:4]
broken F1–C2, B3–O4; formed F1–B3
barrier 32.5 kcal/mol, ΔE = -5.5 kcal/mol

FC1(F)O[BH:3][CH2:2][CH2:1]1>>FC(F)(O[BH2:3])[CH:1]=[CH2:2]
broken C1–H4, C2–B3; formed B3–H4
barrier 66.0 kcal/mol, ΔE = +32.3 kcal/mol

F[C:1]1([F:2])OBC[CH2:3]1>>F[C:1]1=[CH:3]CBO1.[FH:2]
broken C1–F2, C3–H4; formed F2–H4
barrier 67.7 kcal/mol, ΔE = +29.0 kcal/mol

F[C:1]1(F)[CH2:2]CB[O:3]1>>F[C:1](F)=[CH:2]CB[OH:3]
broken C1–O3, C2–H4; formed O3–H4
barrier 93.8 kcal/mol, ΔE = +23.5 kcal/mol

F[C:1]1([F:2])OB[CH2:4][CH2:3]1>>F[C:1]1([CH2:3][F:2])OB[CH2:4]1
broken C1–F2, C3–C4; formed C1–C4, F2–C3
barrier 109.3 kcal/mol, ΔE = +30.5 kcal/mol